Calculated reaction energies (gas phase, no zero-point energy; relative to separate molecules; from a machine-learned potential, ±4 kJ/mol)

Start: B/C=C(\Br)NO.C#CC1CC=N1
1. B[C@H](/C(Br)=N\O)[C@@H]1C[C@@H](C#C)N1; energy change -109 kJ/mol
2. B[C@H](C(=C)[C@@H]1CC=N1)/C(Br)=N\O; energy change -173 kJ/mol
3. B/C=C(\Br)NOC(=C)C1CC=N1; energy change -145 kJ/mol
4. B/C=C(\Br)NO/C=C/C1CC=N1; energy change -137 kJ/mol